Lowest calculated barriers found (gas phase, no zero-point energy; relative to separate molecules)

# C=CC=C.CN(C)CC#N
- CN(C)CC1=NCC=CC1: ΔE = -94 ± 3 kJ/mol   Ea = 116 ± 3 kJ/mol  ([4+2] cycloaddition)
- C=C[C@H](C)[C@@H](C#N)N(C)C: ΔE = -91 ± 3 kJ/mol   Ea = 196 ± 9 kJ/mol  (addition)
- C=C=CCC(=N)CN(C)C: ΔE = 24 ± 3 kJ/mol   Ea = 203 ± 3 kJ/mol  (addition)
- C=CCCN=C=CN(C)C: ΔE = 50 ± 3 kJ/mol   Ea = 203 ± 3 kJ/mol  (addition)


# C=CC=C.N#CCc1ccc(N)cc1
- N#CCC1=C[C@H]2CC=CC[C@@]2(N)C=C1: ΔE = -27 ± 4 kJ/mol   Ea = 169 ± 10 kJ/mol  ([4+2] cycloaddition)
- C=CCCC1C=C(CC#N)C=CC1=N: ΔE = 27 ± 4 kJ/mol   Ea = 197 ± 4 kJ/mol  (addition)


# C=C/C=C\OC.CP(C)CC#N
- CO/C=C\C(C)N=C=CP(C)C: ΔE = 26 ± 4 kJ/mol   Ea = 174 ± 4 kJ/mol  (addition)


# C=C/C=C\OC.N#CCCF
- COC=C=CCC(=N)CCF: ΔE = 35 ± 3 kJ/mol   Ea = 197 ± 3 kJ/mol  (addition)
- C=CC(COC)N=C=CCF: ΔE = 51 ± 3 kJ/mol   Ea = 213 ± 3 kJ/mol  (addition)